Isomers, calculated energies in kcal/mol (gas phase, no zero-point energy; best shapes found)

| isomer | energy |
|---|---|
| CCC#CC(=O)N=O | 0 |
| CCC(=O)C#CN=O | 8 ± 2 |
| CCC1=C=C(N=O)O1 | 68 ± 2 |

| isomer | energy |
|---|---|
| CC(C)(C)CC[SiH2]C#N | 0 |
| CC(C)(C)CC([SiH3])C#N | 13 ± 1 |
| CC(C)(C)[C@@H]1C(=N)[C@H]1[SiH3] | 47 ± 1 |
| CC(C)(C)CC1[SiH2]C1=N | 53 ± 1 |